Calculated relative energies of isomers, kcal/mol (gas phase, no zero-point energy; best shapes found; ±0.6 kcal/mol)

BSCC/C(C#N)=C/N  0.0
NCC1=C=NBSCC1  3.5
BSCCC(=C=N)C=N  26.8

C[C@H]1COC=C(Br)[C@H]1O  0.0
C=C(C)[C@H](O)[C@H](Br)C=O  5.4
C[C@H]1CO[C@H]2O[C@@H]1[C@H]2Br  12.7
C=C(C)C(O)/C(Br)=C\O  12.9
CCCO/C=C(/Br)C=O  13.4
C[C@H]1COC[C@@]2(Br)O[C@@H]12  14.2
CC(C=O)CO/C=C\Br  16.8

CC1CN(C#N)CCN1  0.0
N=C1CC2CN1CCN2  6.3
C=C(C)NCCN=C=N  13.9
CC1CN2CCN1C2=N  15.3
C=CNC(C)CN=C=N  15.6
C/C=N\CCN(C)C#N  18.4
C[C@H]1NCCN2C(=N)[C@H]12  31.4
CC1CN(C#N)[CH-]C[NH2+]1  67.9

NC(=S)C=C=S  0.0
NC1=C=CSS1  20.7
[NH2+]=C1SC=C1[S-]  28.4
NC(=S)C1=CS1  29.8
NC1=C(C=S)S1  32.6
N=C(S)C1=CS1  42.1